Substituent effects on [R]C([O-])CC=C (ring closure (ring of 5)), computed (gas phase, no zero-point energy; lowest routes found)

R = propynyl: C=CCC([O-])C#CC → CC#CC1C[CH-]CO1

| R | barrier (kJ/mol) | reaction energy (kJ/mol) |
|---|---|---|
| acetyl | 96 ± 2 | +94 ± 2 |
| H | 97 ± 1 | +86 ± 1 |
| vinyl | 97 ± 1 | +92 ± 1 |
| isopropenyl | 99 ± 1 | +94 ± 1 |
| 4-methoxyphenyl | 101 ± 2 | +95 ± 2 |
| carboxy | 102 ± 1 | +98 ± 1 |
| propynyl | 103 ± 1 | +98 ± 1 |
| methyl | 103 ± 1 | +94 ± 1 |
| methoxycarbonyl | 103 ± 2 | +99 ± 2 |
| methoxymethyl | 104 ± 2 | +100 ± 2 |
| ethynyl | 104 ± 1 | +101 ± 1 |
| propargyl | 104 ± 1 | +99 ± 1 |
| isopropyl | 105 ± 1 | +97 ± 1 |
| formyl | 105 ± 1 | +102 ± 1 |
| 2-furyl | 105 ± 2 | +102 ± 2 |
| ethyl | 106 ± 1 | +99 ± 1 |
| allyl | 106 ± 1 | +100 ± 1 |
| difluoromethyl | 106 ± 2 | +102 ± 2 |
| phenyl | 107 ± 2 | +102 ± 2 |
| fluoromethyl | 107 ± 2 | +102 ± 2 |
| 4-pyridyl | 107 ± 3 | +103 ± 3 |
| aminomethyl | 108 ± 2 | +102 ± 2 |
| 4-methylphenyl | 108 ± 2 | +102 ± 2 |
| trimethylsilyl | 108 ± 3 | +99 ± 3 |
| 4-chlorophenyl | 109 ± 4 | +105 ± 4 |
| cyclobutyl | 109 ± 2 | +103 ± 2 |
| tert-butyl | 109 ± 2 | +101 ± 2 |
| 2-thienyl | 109 ± 3 | +106 ± 3 |
| cyano | 109 ± 2 | +108 ± 2 |
| amino | 109 ± 2 | +103 ± 2 |
| 4-aminophenyl | 110 ± 4 | +102 ± 4 |
| 4-fluorophenyl | 110 ± 4 | +105 ± 4 |
| trifluoromethyl | 111 ± 3 | +110 ± 3 |
| silyl | 112 ± 2 | +105 ± 2 |
| benzyl | 112 ± 2 | +108 ± 2 |
| carboxymethyl | 113 ± 2 | +108 ± 2 |
| oxiranyl | 113 ± 1 | +109 ± 1 |
| cyanomethyl | 113 ± 2 | +110 ± 2 |
| cyclopropyl | 114 ± 1 | +107 ± 1 |
| 2-oxopropyl | 117 ± 2 | +114 ± 2 |
| dimethylphosphino | 118 ± 2 | +116 ± 2 |
| dimethylamino | 120 ± 2 | +115 ± 2 |
| acetamido | 121 ± 3 | +118 ± 3 |
| chloromethyl | 124 ± 2 | +118 ± 2 |
| methoxy | 132 ± 1 | +129 ± 1 |
| methylthio | 146 ± 2 | +145 ± 2 |